Loss of ketene: 8 computed examples (electronic energies, gas phase; products apart; closed-shell steps only)

barrier, reaction energy in kJ/mol
C=C(O)C#CNOC → C#CNOC.C=C=O: 261 ± 2, 80 ± 2
C=CO[C@@H](C=C)[C@H](O)CCC → C/C=C/C(O)CCC.C=C=O: 207 ± 2, 9 ± 2
C#CO[C@@H](CO)C[C@@H](O)CCl → C=C=O.OC/C=C/C(O)CCl: 145 ± 3, -51 ± 3
CCC(CCl)(OC)C(C)=O → C=C=O.CCC(CCl)OC: 390 ± 3, 119 ± 3
C#COC1CCSO1 → C1=COSC1.C=C=O: 128 ± 2, -54 ± 2
CC(C)(Cl)C(CC=O)CC[SiH3] → C=C=O.CC(C)(Cl)CCC[SiH3]: 356 ± 9, 81 ± 3
C=C(O)CC1=C(C)CC1 → C=C1CCC1C.C=C=O: 193 ± 2, 79 ± 2
C#CO[C@@H](CO)C[C@@H](O)CCl → C=C=O.O/C=C/CC(O)CCl: 161 ± 3, -78 ± 3